Loss of acetaldehyde: 12 computed examples (gas phase, electronic energies; products apart; closed-shell steps only; machine-learned potential)

(barrier, reaction energy; kcal/mol)
- CC(=O)C/C=C(/C)O → C=CC(C)=O.CC=O: 64.2 ± 0.4, 23.1 ± 0.3
- C=CCC(C)(C)C(C)O → C=CCC(C)C.CC=O: 90.2 ± 0.4, 14.0 ± 0.4
- CCOPO/C(C)=N\C → C/N=C(/C)OP.CC=O: 69.0 ± 0.6, 33.5 ± 0.6
- CC=C=C(C)OCC → CC#CCC.CC=O: 49.6 ± 0.3, 6.4 ± 0.3
- CC/C=C(\O)CC=O → CC=O.CCC=C=O: 91.2 ± 0.3, 17.9 ± 0.3
- CC/C=N/SCCO → CC/C=[NH+]/[S-].CC=O: 68.8 ± 0.6, 21.2 ± 0.6
- CCOC(Br)(CC)OCCS → CC=O.CCC(Br)OCCS: 91.5 ± 0.8, 12.3 ± 0.8
- CCS[C@@H]1CO[C@@H](C)O1 → CC=O.CCSC(C)=O: 89.6 ± 0.7, -2.3 ± 0.6
- C#CCC(=C=O)C(C)O → C#CCC=C=O.CC=O: 61.0 ± 0.4, 15.1 ± 0.4
- C#CCC(=C=O)C(C)O → C#CCC#CO.CC=O: 51.6 ± 0.4, 46.1 ± 0.4
- CC(O)/N=C1/CC=CO1 → CC=O.N=C1CC=CO1: 47.2 ± 0.6, 12.6 ± 0.6
- C/C(F)=C(\C)C(C)O → C/C=C(/C)F.CC=O: 77.2 ± 0.6, 13.4 ± 0.6